Calculated reactions, lowest barriers found (gas phase, no zero-point energy; reactants and products apart; closed-shell steps only; from a machine-learned potential)

{
 "reactant": "CCC#CSNN",
 "reactions_ev": [
  {
   "product": "CCC=C=S.N=N",
   "barrier": 1.13,
   "reaction_energy": 0.13,
   "error": 0.02
  }
 ]
}
{
 "reactant": "C/C=C\\P.N/C(=C/Cl)CS",
 "reactions_ev": [
  {
   "product": "C[C@H](C=P)[C@](N)(CS)CCl",
   "barrier": 1.22,
   "reaction_energy": -0.96,
   "error": 0.03,
   "type": "addition"
  }
 ]
}
{
 "reactant": "C=[N+](C[SiH3])[B-](F)(F)F",
 "reactions_ev": [
  {
   "product": "C=[N+]([CH2-])B(F)F.F[SiH3]",
   "barrier": 1.79,
   "reaction_energy": 1.93,
   "error": 0.03
  },
  {
   "product": "C[N+]1([B-](F)(F)F)C[SiH2]1",
   "barrier": 2.35,
   "reaction_energy": 0.02,
   "error": 0.03
  },
  {
   "product": "C=NB(F)F.C[SiH2]F",
   "barrier": 2.5,
   "reaction_energy": -0.1,
   "error": 0.03
  },
  {
   "product": "F[B-](F)(F)[N+]1=C[SiH2]C1.[H][H]",
   "barrier": 3.56,
   "reaction_energy": 1.41,
   "error": 0.02,
   "type": "loss of hydrogen"
  },
  {
   "product": "C=NB(F)F.FC[SiH3]",
   "barrier": 3.8,
   "reaction_energy": 2.59,
   "error": 0.03
  }
 ]
}
{
 "reactant": "C[C@H]1[C@@H](F)[C@@H]1CCON",
 "reactions_ev": [
  {
   "product": "CC(/C=C\\CON)CF",
   "barrier": 3.0,
   "reaction_energy": -0.27,
   "error": 0.03
  },
  {
   "product": "C/C(=C\\CCON)CF",
   "barrier": 3.24,
   "reaction_energy": -0.37,
   "error": 0.03
  },
  {
   "product": "C[C@@H]1C=CCO[C@@H]1F.N",
   "barrier": 3.72,
   "reaction_energy": -2.19,
   "error": 0.09,
   "type": "loss of ammonia"
  }
 ]
}
{
 "reactant": "CC1CON1C(C)(C)C",
 "reactions_ev": [
  {
   "product": "C/C=N/C(C)(C)C.C=O",
   "barrier": 1.62,
   "reaction_energy": -1.04,
   "error": 0.09,
   "type": "retro-[2+2] cycloaddition"
  },
  {
   "product": "CC1C[N+]1([O-])C(C)(C)C",
   "barrier": 2.19,
   "reaction_energy": 0.73,
   "error": 0.09,
   "type": "[1,2] shift of a group"
  }
 ]
}
{
 "reactant": "C/N=C1\\OC1Cl.C=C(O)COC",
 "reactions_ev": [
  {
   "product": "C=N[C@]1(C[C@@H](O)COC)O[C@H]1Cl",
   "barrier": 1.23,
   "reaction_energy": -1.28,
   "error": 0.04,
   "type": "addition"
  },
  {
   "product": "C=N[C@]1([C@](C)(O)COC)O[C@@H]1Cl",
   "barrier": 1.63,
   "reaction_energy": -1.39,
   "error": 0.04,
   "type": "addition"
  }
 ]
}
{
 "reactant": "N=CCOON",
 "reactions_ev": [
  {
   "product": "N=CCO[NH2+][O-]",
   "barrier": 0.71,
   "reaction_energy": -0.44,
   "error": 0.09,
   "type": "[1,2] shift of a group"
  }
 ]
}
{
 "reactant": "CC1(C(=S)Cl)CO1",
 "reactions_ev": [
  {
   "product": "CC1=C(Cl)SCO1",
   "barrier": 1.93,
   "reaction_energy": -0.73,
   "error": 0.02,
   "type": "[1,3] shift of a group"
  },
  {
   "product": "C=C(CO)C(=S)Cl",
   "barrier": 2.67,
   "reaction_energy": -0.43,
   "error": 0.02
  }
 ]
}
{
 "reactant": "CCC(=C=CCC(O)O)NO",
 "reactions_ev": [
  {
   "product": "C=C/C=C(/CC)NO.O=CO",
   "barrier": 1.61,
   "reaction_energy": -0.47,
   "error": 0.03,
   "type": "loss of formic acid"
  },
  {
   "product": "CCC(/C=C\\CC(O)O)=N\\O",
   "barrier": 2.08,
   "reaction_energy": -1.08,
   "error": 0.03,
   "type": "[1,3] hydrogen shift"
  },
  {
   "product": "CCC(=C=CCC=O)NO.O",
   "barrier": 2.16,
   "reaction_energy": 0.59,
   "error": 0.03,
   "type": "loss of water"
  },
  {
   "product": "C=C.ONC#CCCC(O)O",
   "barrier": 2.78,
   "reaction_energy": 1.58,
   "error": 0.03,
   "type": "loss of ethylene"
  },
  {
   "product": "CC[C@H](NO)C1=CC[C@H](O)O1",
   "barrier": 3.07,
   "reaction_energy": -1.0,
   "error": 0.03
  }
 ]
}
{
 "reactant": "COC(O)C(F)(F)OC",
 "reactions_ev": [
  {
   "product": "CO.COC(F)(F)C=O",
   "barrier": 2.1,
   "reaction_energy": 0.86,
   "error": 0.03,
   "type": "loss of methanol"
  },
  {
   "product": "COC(=O)C(F)(F)OC.[H][H]",
   "barrier": 3.75,
   "reaction_energy": 0.69,
   "error": 0.03,
   "type": "loss of hydrogen"
  },
  {
   "product": "C.C=O.O=CC(O)(F)F",
   "barrier": 4.0,
   "reaction_energy": 0.88,
   "error": 0.03
  },
  {
   "product": "C.COC(F)(F)C(=O)O",
   "barrier": 4.46,
   "reaction_energy": -0.41,
   "error": 0.03,
   "type": "loss of methane"
  },
  {
   "product": "COC(C)(F)F.O=CO",
   "barrier": 4.85,
   "reaction_energy": -0.69,
   "error": 0.03,
   "type": "loss of formic acid"
  }
 ]
}